Isomers by computed energy, kcal/mol (gas phase, electronic energies; best shapes found; from a machine-learned potential, ±0.4 kcal/mol)

isomer,energy
C[C@@H]1C[C@H](C)[C@](Br)([C@@H](O)F)C1,0.0
C[C@H]1C[C@@H](C)[C@@](Br)([C@@H](O)F)C1,0.4
C[C@@H]1C[C@H](C)[C@]1(CBr)[C@@H](O)F,18.4

isomer,energy
C[SiH]1CCCC1,0.0
C=C[SiH](C)CC,15.8
CC[Si]1(C)CC1,23.6
C[C@@H]1[C@@H](C)[SiH]1C,32.1
CC[Si@@H]1C[C@@H]1C,34.6